Computed reactions, easiest found (gas phase, electronic energies; products apart; ±1.8 kJ/mol)

{"reactant": "O[C@@H]1S[C@H]2CN12", "reactions_kj_mol": [{"product": "O/C=N/CC=S", "barrier": 81, "reaction_energy": -96}, {"product": "C1=NC1.OC=S", "barrier": 228, "reaction_energy": 78, "type": "retro-[2+2] cycloaddition"}, {"product": "O=CSC1CN1", "barrier": 228, "reaction_energy": -56}]}